Lowest calculated barriers found (gas phase, no zero-point energy; products apart)

C=C1NC=C(Br)O1
1. C=C=[NH+]/C=C(\[O-])Br; barrier 35.0 ± 0.5 kcal/mol, ΔE 27.4 ± 0.5 kcal/mol
2. Cc1ncc(Br)o1; barrier 55.3 ± 0.5 kcal/mol, ΔE -26.5 ± 0.5 kcal/mol
3. C=C=NCC(=O)Br; barrier 67.1 ± 0.5 kcal/mol, ΔE -1.8 ± 0.5 kcal/mol


CB1[C@H](C)N[SiH2][C@@]1(N)F
1. CC1N[SiH2]C2(F)[NH2+][B-]12C; barrier 0.6 ± 0.6 kcal/mol, ΔE -3.5 ± 0.6 kcal/mol
2. CB1[C@H](C)N[Si@@H](F)[C@@H]1N; barrier 29.8 ± 0.6 kcal/mol, ΔE -54.7 ± 0.6 kcal/mol
3. C[BH-]1[NH+]=C(F)[SiH2]NC1C; barrier 45.2 ± 0.6 kcal/mol, ΔE -4.1 ± 0.7 kcal/mol
4. C=B[C@H](C)N[SiH2][C@@H](N)F; barrier 61.4 ± 0.6 kcal/mol, ΔE 40.5 ± 0.6 kcal/mol


C=C1NSCC1(O)O
1. C[C@]12NSC[C@@]1(O)O2; barrier 39.3 ± 0.6 kcal/mol, ΔE 6.7 ± 0.6 kcal/mol
2. C=C1NSCC1=O.O; barrier 42.4 ± 0.6 kcal/mol, ΔE 6.6 ± 0.6 kcal/mol
3. N=C1CSCC1(O)O; barrier 44.0 ± 2.1 kcal/mol, ΔE -18.5 ± 0.6 kcal/mol
4. CC(=N)C(O)(O)C=S; barrier 54.9 ± 2.1 kcal/mol, ΔE -2.8 ± 0.6 kcal/mol
5. CC1=NSCC1(O)O; barrier 60.2 ± 0.6 kcal/mol, ΔE -14.4 ± 0.6 kcal/mol
6. C=C1NSC=C1O.O; barrier 70.5 ± 0.6 kcal/mol, ΔE 11.9 ± 0.6 kcal/mol


CNSC(C)(C)C=N
1. C=C(C)C=N.CNS; barrier 54.2 ± 0.6 kcal/mol, ΔE 22.5 ± 0.6 kcal/mol
2. CNSC(C)C.[C-]#[NH+]; barrier 81.2 ± 0.6 kcal/mol, ΔE 25.8 ± 0.6 kcal/mol
3. C#N.CNSC(C)C; barrier 99.3 ± 0.6 kcal/mol, ΔE 10.6 ± 0.6 kcal/mol